Computed reactant, transition state and product (gas phase, no zero-point energy; from a machine-learned potential, ±0.6 kcal/mol)

C[C@H]1COC=C[C@H]1N → C=CC.N/C=C/C=O (retro-[4+2] cycloaddition)

Start (Å)
C -1.5 0.8 -0.3
C -0.2 0.3 -0.8
C 0.9 1.3 -0.6
O 1.1 1.6 0.8
C 1.1 0.5 1.6
C 0.8 -0.7 1.2
C 0.3 -1.0 -0.2
N -0.8 -2.0 -0.1
H -1.5 0.9 0.8
H -1.8 1.7 -0.7
H -2.3 0.0 -0.5
H -0.2 0.1 -1.9
H 0.6 2.3 -1.0
H 1.9 1.0 -0.9
H 1.4 0.8 2.6
H 0.8 -1.5 2.0
H 1.2 -1.4 -0.7
H -0.4 -2.8 0.4
H -1.0 -2.3 -1.0

Saddle point (Å), 47.6 kcal/mol above the start
C -1.6 0.8 -0.1
C -0.3 0.6 -0.9
C 0.7 1.6 -0.7
O 2.0 1.0 0.6
C 1.4 0.3 1.5
C 0.6 -0.8 1.3
C 0.5 -1.1 -0.1
N -0.4 -2.1 -0.5
H -1.5 1.2 0.8
H -2.3 1.4 -0.7
H -2.1 -0.2 -0.0
H -0.4 0.1 -1.8
H 0.5 2.4 -0.1
H 1.4 1.7 -1.5
H 1.5 0.7 2.6
H 0.0 -1.3 2.0
H 1.3 -1.0 -0.7
H -0.8 -2.7 0.3
H -0.1 -2.7 -1.2

Product (Å), 13.8 kcal/mol from the start
C -1.3 1.3 -0.9
C -0.4 1.1 -2.0
C 1.0 1.2 -1.9
O 1.3 1.2 1.6
C 0.8 0.3 2.4
C 0.3 -1.0 2.1
C 0.3 -1.4 0.8
N -0.1 -2.5 0.3
H -0.8 1.6 0.0
H -2.0 2.1 -1.1
H -1.9 0.4 -0.6
H -0.8 0.8 -2.9
H 1.4 1.4 -1.0
H 1.6 1.0 -2.8
H 0.8 0.6 3.5
H -0.0 -1.6 2.9
H 0.7 -0.7 0.0
H -0.5 -3.2 0.9
H -0.1 -2.7 -0.7

Bond lengths, start to saddle to product (Å; atoms in order): C2–C7 1.53, 2.04, 3.74; C3–O4 1.43, 2.00, 3.54


C=C(C)NC(N)CN → CC(C)=N.N=CCN

Start (Å)
C -2.5 -0.0 1.1
C -1.1 -0.1 1.0
C -0.3 0.1 2.2
N -0.5 -0.4 -0.2
C 0.7 0.4 -0.5
N 0.4 1.7 -0.9
C 1.4 -0.3 -1.7
N 1.9 -1.6 -1.2
H -3.1 -0.1 0.2
H -3.0 0.1 2.0
H 0.3 1.0 2.2
H -0.9 0.2 3.1
H 0.4 -0.8 2.4
H -1.1 -0.5 -0.9
H 1.4 0.4 0.3
H -0.2 1.8 -1.8
H -0.1 2.2 -0.2
H 2.3 0.3 -2.0
H 0.7 -0.4 -2.5
H 1.1 -2.2 -0.9
H 2.4 -2.1 -2.0

Saddle point (Å), 43.7 kcal/mol above the start
C -2.0 0.6 0.8
C -1.0 -0.4 1.0
C -0.4 -0.4 2.4
N -0.4 -1.1 0.1
C 0.8 0.6 -0.6
N -0.1 1.6 -0.7
C 1.4 -0.1 -1.8
N 2.1 -1.3 -1.4
H -2.6 0.4 -0.1
H -2.5 1.1 1.6
H 0.2 0.6 2.5
H -1.1 -0.4 3.2
H 0.3 -1.2 2.5
H -1.0 -1.0 -0.8
H 1.4 0.6 0.3
H -0.5 1.6 -1.6
H -1.0 1.4 0.1
H 2.0 0.6 -2.3
H 0.5 -0.3 -2.5
H 1.5 -1.9 -0.8
H 2.5 -1.8 -2.1

Product (Å), 6.4 kcal/mol from the start
C -2.4 0.4 0.7
C -1.2 -0.6 0.7
C -0.3 -0.4 1.9
N -1.0 -1.4 -0.2
C 1.4 1.2 -0.6
N 0.4 1.9 -0.7
C 1.8 0.1 -1.6
N 2.1 -1.1 -0.9
H -3.1 0.2 -0.1
H -3.0 0.3 1.7
H 0.0 0.6 2.0
H -0.8 -0.7 2.8
H 0.5 -1.1 1.8
H -1.7 -1.4 -0.9
H 2.1 1.3 0.2
H -0.1 1.7 -1.5
H -2.1 1.4 0.6
H 2.8 0.4 -2.1
H 1.1 0.1 -2.4
H 1.2 -1.5 -0.6
H 2.5 -1.8 -1.4

Changing bonds at start, saddle and product (Å; atoms numbered as listed): N4–C5 1.46, 2.22, 3.58; N6–H17 1.01, 1.23, 2.86; C1–H17 3.49, 1.50, 1.09


CC(=O)[C@@H]1[C@H](F)OC[C@@]1(F)Cl → CC(=O)C1=C(F)COC1F.Cl (loss of hydrogen chloride)

Start (Å)
C 1.6 -1.9 -0.5
C 0.7 -1.3 0.6
O 0.4 -2.0 1.6
C 0.2 0.1 0.6
C -1.1 0.3 1.3
F -2.1 -0.6 0.8
O -1.5 1.6 0.9
C -1.1 1.8 -0.4
C -0.0 0.8 -0.8
F -0.5 -0.1 -1.7
Cl 1.4 1.5 -1.5
H 2.0 -2.8 -0.1
H 1.0 -2.0 -1.4
H 2.3 -1.2 -0.7
H 0.9 0.7 1.1
H -1.1 0.3 2.4
H -1.9 1.7 -1.1
H -0.7 2.9 -0.5

Saddle point (Å), 55.0 kcal/mol above the start
C 1.5 -2.0 -0.5
C 0.5 -1.5 0.6
O 0.3 -2.1 1.6
C 0.0 -0.1 0.4
C -1.1 0.5 1.4
F -2.2 -0.4 1.3
O -1.4 1.7 0.9
C -1.2 1.7 -0.5
C -0.2 0.6 -0.8
F 0.1 0.2 -2.0
Cl 1.9 1.9 -0.3
H 1.9 -2.9 -0.2
H 0.9 -2.2 -1.4
H 2.2 -1.2 -0.7
H 1.0 0.7 0.6
H -0.8 0.5 2.4
H -2.2 1.4 -1.1
H -0.9 2.7 -0.9

Product (Å), 10.1 kcal/mol from the start
C 0.9 -2.5 -0.9
C 0.5 -1.8 0.4
O 0.5 -2.2 1.5
C -0.1 -0.4 0.2
C -0.7 0.4 1.3
F -2.0 -0.2 1.6
O -0.9 1.7 0.8
C -0.8 1.7 -0.6
C -0.2 0.3 -0.9
F 0.1 0.0 -2.2
Cl 1.5 3.5 1.6
H 1.3 -3.5 -0.5
H 0.1 -2.7 -1.6
H 1.7 -2.0 -1.4
H 0.4 2.8 1.4
H -0.2 0.4 2.2
H -1.8 1.8 -1.1
H -0.2 2.5 -1.0

Changing bonds at start, saddle and product (Å; atoms numbered as listed): C4–H15 1.09, 1.24, 3.54; C9–Cl11 1.77, 2.58, 4.43; Cl11–H15 2.76, 1.78, 1.29